Calculated reaction path (gas phase, no zero-point energy; ±3 kJ/mol)

CSC(=O)C#N → COC(=S)C#N ([1,3] shift of a group)

Reactant (Å):
C 0.5 -1.2 -1.2
S -0.7 0.1 -0.8
C -0.0 0.6 0.7
C -0.8 1.7 1.3
N -1.4 2.6 1.8
O 1.0 0.2 1.3
H 0.2 -1.6 -2.1
H 1.5 -0.8 -1.2
H 0.5 -1.9 -0.4

Transition state (Å), 260 kJ/mol above it:
C 0.9 -1.3 -0.8
S -1.0 0.5 -1.2
C -0.4 0.7 0.3
C -1.0 1.7 1.2
N -1.4 2.6 1.8
O 0.5 -0.1 0.8
H 0.3 -1.7 -1.5
H 1.7 -0.6 -1.2
H 1.2 -1.9 0.0

Product (Å), at 52 kJ/mol:
C 0.9 -1.2 -0.3
S -0.9 0.7 -1.6
C -0.5 0.7 -0.1
C -1.0 1.6 0.9
N -1.4 2.4 1.7
O 0.4 -0.2 0.5
H 0.2 -1.8 -0.8
H 1.5 -0.7 -1.1
H 1.6 -1.7 0.3

Changing bonds at start, saddle and product (Å; atoms numbered as listed): C1–S2 1.80, 2.57, 2.97; C1–O6 2.82, 2.08, 1.43


CC(O)(O)C1=CSCCO1 → CC(=O)C1=CSCCO1.O (loss of water)

Reactant (Å):
C -0.9 -1.4 1.7
C -1.3 -0.8 0.4
O -1.4 -1.8 -0.6
O -2.5 -0.1 0.6
C -0.2 0.2 -0.1
C -0.4 1.5 -0.2
S 0.7 2.7 -0.8
C 1.9 1.5 -1.5
C 2.1 0.3 -0.5
O 0.9 -0.5 -0.4
H -1.6 -2.1 2.1
H 0.1 -1.9 1.6
H -0.8 -0.6 2.5
H -2.0 -2.4 -0.2
H -2.8 0.2 -0.2
H -1.3 1.9 0.1
H 1.6 1.1 -2.4
H 2.9 2.0 -1.6
H 2.9 -0.4 -0.8
H 2.3 0.7 0.5

Transition state (Å), 179 kJ/mol above it:
C -0.9 -1.5 1.6
C -1.3 -0.5 0.6
O -1.9 -1.4 -0.8
O -2.5 0.1 0.7
C -0.2 0.3 0.0
C -0.4 1.6 -0.2
S 0.8 2.7 -0.9
C 2.0 1.5 -1.4
C 2.1 0.4 -0.3
O 1.0 -0.4 -0.1
H -1.8 -2.2 1.8
H -0.1 -2.1 1.3
H -0.6 -1.0 2.5
H -2.0 -2.3 -0.6
H -2.7 -0.7 -0.3
H -1.4 2.0 0.0
H 1.7 1.0 -2.3
H 2.9 2.0 -1.5
H 2.9 -0.3 -0.5
H 2.4 0.9 0.7

Product (Å), at -12 kJ/mol:
C -0.6 -1.9 0.5
C -1.0 -0.5 0.1
O -3.9 -2.5 0.2
O -2.1 -0.2 -0.1
C 0.1 0.5 -0.1
C -0.2 1.7 -0.4
S 1.0 3.0 -0.8
C 2.5 2.0 -0.7
C 2.4 0.9 0.4
O 1.4 -0.0 0.1
H -1.4 -2.6 0.5
H 0.2 -2.3 -0.2
H -0.1 -1.9 1.5
H -4.8 -2.3 -0.0
H -3.4 -1.6 0.1
H -1.2 2.0 -0.5
H 2.6 1.5 -1.7
H 3.3 2.6 -0.6
H 3.3 0.4 0.5
H 2.2 1.4 1.3

Changing bonds at start, saddle and product (Å; atoms numbered as listed): C2–O3 1.41, 1.75, 3.48; O4–H15 0.96, 1.27, 1.90; O3–H15 2.40, 1.20, 0.97


C#CSC1(C)CCNCC1=O → C#CS[C@@]1(C)CCN2C[C@]21O

Reactant (Å):
C 3.6 0.6 -0.8
C 2.7 0.3 -0.0
S 1.5 -0.1 1.1
C 0.2 -0.6 -0.0
C 0.6 -1.9 -0.8
C -1.0 -0.9 0.9
C -1.6 0.4 1.5
N -2.0 1.4 0.4
C -0.8 1.7 -0.4
C -0.1 0.5 -1.0
O 0.1 0.4 -2.2
H 4.3 0.9 -1.5
H 0.7 -2.7 -0.1
H 1.5 -1.7 -1.4
H -0.2 -2.2 -1.5
H -0.7 -1.6 1.7
H -1.8 -1.4 0.3
H -2.5 0.2 2.0
H -0.9 0.9 2.2
H -2.7 1.0 -0.2
H -1.1 2.4 -1.2
H -0.1 2.3 0.3

Transition state (Å), 271 kJ/mol above it:
C 3.4 1.0 -0.8
C 2.6 0.5 0.0
S 1.6 -0.2 1.2
C 0.2 -0.7 0.1
C 0.6 -1.9 -0.8
C -1.0 -1.0 1.0
C -1.7 0.3 1.3
N -1.6 1.1 0.1
C -0.4 1.8 -0.3
C -0.4 0.5 -0.8
O -1.0 0.2 -1.9
H 4.0 1.4 -1.5
H 0.8 -2.7 -0.2
H 1.4 -1.6 -1.4
H -0.3 -2.1 -1.5
H -0.7 -1.5 1.9
H -1.7 -1.7 0.5
H -2.7 0.2 1.6
H -1.1 0.9 2.1
H -2.0 0.7 -1.1
H -0.6 2.6 -1.0
H 0.2 2.1 0.6

Product (Å), at 101 kJ/mol:
C 3.3 0.9 -1.0
C 2.6 0.4 -0.1
S 1.6 -0.3 1.1
C 0.1 -0.7 0.1
C 0.4 -1.9 -0.8
C -1.0 -1.0 1.2
C -1.6 0.4 1.4
N -1.6 1.1 0.1
C -0.4 1.9 -0.1
C -0.5 0.5 -0.6
O -0.7 0.3 -2.0
H 3.9 1.3 -1.7
H 0.8 -2.7 -0.2
H 1.2 -1.6 -1.5
H -0.5 -2.2 -1.3
H -0.6 -1.5 2.1
H -1.7 -1.7 0.7
H -2.7 0.3 1.8
H -1.1 0.9 2.2
H -1.6 0.6 -2.2
H -0.5 2.7 -0.8
H 0.2 2.1 0.8

Bond lengths, start to saddle to product (Å; atoms in order): N8–H20 1.01, 1.25, 2.33; N8–C10 2.48, 1.57, 1.46; O11–H20 3.51, 1.35, 0.96